Calculated barriers for different R in [R]C(O)(CSC)OC (loss of methanol) (electronic energies, gas phase; products apart; lowest routes found; ±0.7 kcal/mol)

R = tert-butyl: COC(O)(CSC)C(C)(C)C → CO.CSCC(=O)C(C)(C)C

barrier, reaction energy (kcal/mol)
R = tert-butyl, 42.5, 8.9
R = 4-chlorophenyl, 45.2, 10.4
R = ethynyl, 45.3, 11.1
R = H, 46.0, 14.3
R = fluoromethyl, 46.8, 11.8
R = 2-thienyl, 49.8, 10.4